Calculated reactions, lowest barriers found (gas phase, electronic energies; products apart; closed-shell steps only; from a machine-learned potential)

**CCCCN(C)OO**
* CCCC[NH+](C)O[O-], Ea = 35.7 ± 0.6 kcal/mol; ΔE 34.4 ± 0.6 kcal/mol  ([1,3] hydrogen shift)
* CCC/C=N/C.OO, Ea = 50.3 ± 0.6 kcal/mol; ΔE -11.0 ± 0.6 kcal/mol
* C=NCCCC.OO, Ea = 51.7 ± 0.6 kcal/mol; ΔE -7.5 ± 0.6 kcal/mol
* CCC/C=N\C.OO, Ea = 52.3 ± 0.6 kcal/mol; ΔE -7.5 ± 0.6 kcal/mol


**C/C(=N\[SiH3])OC(=S)Br**
* CC(=O)N([SiH3])C(=S)Br, Ea = 18.4 ± 0.6 kcal/mol; ΔE -17.9 ± 0.6 kcal/mol  ([1,3] shift of a group)


**CC(=O)OC(O)C[N+](=O)[O-]**
* C=[N+]([O-])O.CC(=O)OC=O, Ea = 38.9 ± 0.7 kcal/mol; ΔE 26.0 ± 0.7 kcal/mol
* CC(=O)O.O=CC[N+](=O)[O-], Ea = 52.9 ± 0.7 kcal/mol; ΔE 12.4 ± 0.7 kcal/mol  (loss of acetic acid)
* C=C(O)OC(C)=O.O=NO, Ea = 56.1 ± 0.7 kcal/mol; ΔE 15.5 ± 0.7 kcal/mol
* C=[N+]([O-])OC(C)=O.O=CO, Ea = 58.6 ± 0.7 kcal/mol; ΔE 20.1 ± 0.7 kcal/mol  (loss of formic acid)
* CC(=O)OC(O)/C=[N+](\[O-])O, Ea = 62.6 ± 0.7 kcal/mol; ΔE 10.2 ± 0.7 kcal/mol  ([1,3] hydrogen shift)
* CC(=O)OC(O)CON=O, Ea = 63.7 ± 0.7 kcal/mol; ΔE -2.0 ± 0.7 kcal/mol  ([1,2] shift of a group)


**CN1CCCCC1C(=O)O**
* C=CCCC(NC)C(=O)O, Ea = 75.4 ± 0.7 kcal/mol; ΔE 16.1 ± 0.7 kcal/mol
* CN1CCCCC1.O=C=O, Ea = 75.7 ± 0.7 kcal/mol; ΔE -6.1 ± 0.7 kcal/mol  (loss of carbon dioxide)
* CN1CCCCC1=C=O.O, Ea = 82.7 ± 0.7 kcal/mol; ΔE 40.2 ± 0.7 kcal/mol  (loss of water)


**N#CCCOC=O**
* C=CC#N.O=CO, Ea = 49.5 ± 0.5 kcal/mol; ΔE 14.8 ± 0.5 kcal/mol  (loss of formic acid)
* C=C=NC=O.C=O, Ea = 74.8 ± 0.5 kcal/mol; ΔE 56.4 ± 0.5 kcal/mol  (loss of formaldehyde)
* O=C/N=C1/CCO1, Ea = 81.5 ± 0.5 kcal/mol; ΔE 23.6 ± 0.5 kcal/mol
* CCC#N.O=C=O, Ea = 87.2 ± 0.5 kcal/mol; ΔE -21.4 ± 0.5 kcal/mol  (loss of carbon dioxide)
* N=C=CCOC=O, Ea = 91.9 ± 0.5 kcal/mol; ΔE 25.1 ± 0.5 kcal/mol
* C=O.N#CCC=O, Ea = 92.8 ± 0.5 kcal/mol; ΔE 34.1 ± 0.5 kcal/mol  (loss of formaldehyde)
* CC(C#N)OC=O, Ea = 101.4 ± 0.5 kcal/mol; ΔE 2.4 ± 0.5 kcal/mol
* N#CCC=O.[CH]O, Ea = 106.5 ± 0.5 kcal/mol; ΔE 91.1 ± 0.5 kcal/mol


**CC(C)c1c[n+](C)[c-]n1C**
* Cc1ncc(C(C)C)n1C, Ea = 58.3 ± 0.7 kcal/mol; ΔE -33.3 ± 0.7 kcal/mol  ([1,2] shift of a group)
* Cc1nc(C(C)C)cn1C, Ea = 58.5 ± 0.7 kcal/mol; ΔE -34.5 ± 0.7 kcal/mol  ([1,2] shift of a group)


**CC(=O)NC(CS)OC(C)=O**
* CC(=O)/N=C\CS.CC(=O)O, Ea = 35.1 ± 0.8 kcal/mol; ΔE 24.6 ± 0.8 kcal/mol  (loss of acetic acid)
* CC(=O)N[C@@H]1CS[C@@](C)(O)O1, Ea = 42.0 ± 0.8 kcal/mol; ΔE 8.6 ± 0.8 kcal/mol
* C=S.CC(=O)NCOC(C)=O, Ea = 86.1 ± 0.8 kcal/mol; ΔE 28.9 ± 0.8 kcal/mol
* C.CC(=O)OC(CS)N=C=O, Ea = 89.7 ± 0.8 kcal/mol; ΔE 18.9 ± 0.8 kcal/mol  (loss of methane)
* C.CC(=O)OC1CSC(=O)N1, Ea = 89.8 ± 0.8 kcal/mol; ΔE 0.0 ± 0.8 kcal/mol  (loss of methane)


**C=C(Cl)C(C)(O)/C(N)=C/C**
* C/C(O)=C(\C)Cl.CC=C=N, Ea = 59.4 ± 0.7 kcal/mol; ΔE 24.4 ± 0.7 kcal/mol
* C#CC(C)(O)/C(N)=C/C.Cl, Ea = 62.5 ± 0.7 kcal/mol; ΔE 33.8 ± 0.7 kcal/mol  (loss of hydrogen chloride)
* C=C(Cl)C(=C)/C(N)=C/C.O, Ea = 69.9 ± 0.7 kcal/mol; ΔE 14.7 ± 0.7 kcal/mol  (loss of water)
* C/C(O)=C(\C)Cl.CC#CN, Ea = 69.9 ± 0.7 kcal/mol; ΔE 35.1 ± 0.7 kcal/mol
* C/C=C(\N)C(C)=O.C=CCl, Ea = 81.8 ± 0.7 kcal/mol; ΔE 8.7 ± 0.7 kcal/mol


**C#CC(=[OH+])CCC**
* C#CC(O)C[CH+]C, Ea = 40.4 ± 0.3 kcal/mol; ΔE 29.8 ± 0.3 kcal/mol  ([1,3] hydrogen shift)
* C=C1[O+]=C1CCC, Ea = 52.2 ± 0.3 kcal/mol; ΔE 23.6 ± 0.3 kcal/mol
* C=C1C(=[OH+])CC1C, Ea = 57.2 ± 2.0 kcal/mol; ΔE -15.7 ± 0.3 kcal/mol
* CC1C=CC(=[OH+])C1, Ea = 73.8 ± 2.0 kcal/mol; ΔE -48.7 ± 0.3 kcal/mol
* CCCC#CC=[OH+], Ea = 92.3 ± 0.3 kcal/mol; ΔE 1.8 ± 0.3 kcal/mol  ([1,3] shift of a group)


**C=C(CS)CC([SiH3])=C=S**
* C=C1CSC(S)=C([SiH3])C1, Ea = 27.6 ± 0.6 kcal/mol; ΔE -16.9 ± 0.6 kcal/mol


**C[C@@]1(Cl)NCC[C@H](N)C1=O**
* CC1=NCCC(N)C1=O.Cl, Ea = 15.4 ± 0.7 kcal/mol; ΔE 13.0 ± 0.7 kcal/mol  (loss of hydrogen chloride)
* CC(Cl)(C=O)NC/C=C/N, Ea = 79.4 ± 0.7 kcal/mol; ΔE 20.8 ± 0.7 kcal/mol
* C=C[C@H](N)C(=O)[C@@](C)(N)Cl, Ea = 79.4 ± 0.7 kcal/mol; ΔE 14.5 ± 0.7 kcal/mol
* C=C(Cl)C(=O)C(N)CCN, Ea = 87.7 ± 0.7 kcal/mol; ΔE 21.2 ± 0.7 kcal/mol
* C/C(Cl)=C(/O)C(N)CC=N, Ea = 87.8 ± 0.7 kcal/mol; ΔE 21.2 ± 0.7 kcal/mol
* C.NC1CCN=C(Cl)C1=O, Ea = 105.1 ± 0.7 kcal/mol; ΔE 19.4 ± 0.7 kcal/mol  (loss of methane)
* C=N[C@@](C)(Cl)C(=O)[C@H](C)N, Ea = 119.1 ± 0.7 kcal/mol; ΔE 19.1 ± 0.7 kcal/mol


**C=C(O)O/C(=C/N)CS**
* C=C=O.NCC(=O)CS, Ea = 38.3 ± 0.6 kcal/mol; ΔE 1.1 ± 0.6 kcal/mol  (loss of ketene)
* C=C=O.N/C=C(/O)CS, Ea = 43.7 ± 0.6 kcal/mol; ΔE 11.1 ± 0.6 kcal/mol  (loss of ketene)